Computed reactions, easiest found (gas phase, no zero-point energy; relative to separate molecules; products apart, ions in contact; closed-shell steps only; from a machine-learned potential)

**C/C=N\CN=N.C[C@@H](S)[C@H]1NS1**
* C/C=[NH+]\CN=N.CC(S)C(=N)[S-], energy change -80 ± 4 kJ/mol, Ea = 197 ± 9 kJ/mol

**COCC(C)(C)C1(C)CCS1**
* C=C(SCC)C(C)(C)COC, energy change 18 ± 3 kJ/mol, Ea = 425 ± 3 kJ/mol
* CC1=CCS1.COCC(C)C, energy change 95 ± 3 kJ/mol, Ea = 468 ± 3 kJ/mol